Isomers, calculated energies in kJ/mol (gas phase, electronic energies; best shapes found; ±2 kJ/mol)

C/C(F)=C(\C(=O)F)P(C)C  0
CP(C)C(=C=O)C(C)(F)F  18
C=C(F)/C(=C(\O)F)P(C)C  83
CC(F)=C=C(F)OP(C)C  132

CSC(=O)CS(C)=O  0
CS/C(O)=C/S(C)=O  46
COC(=S)CS(C)=O  57
CS/C([O-])=C/[S+](C)O  58
[CH2-][S+](C)OC(=O)SC  73
[CH2-][S+](O)CC(=O)SC  118
[CH2-][S+]1CC(O)(SC)O1  155